Loss of methylamine: 6 computed examples (gas phase, electronic energies; products apart; closed-shell steps only)

(reaction energy, barrier; eV)
CNC1(O)CC(S)=C1C → CC1=C(O)CC1=S.CN: 0.49 ± 0.03, 2.05 ± 0.03
CNC(N)(N)C(C)C → CC(C)C(=N)N.CN: 0.32 ± 0.02, 2.27 ± 0.02
C=C(OC)C(N)(CC)NC → C=C(OC)C(=N)CC.CN: 0.49 ± 0.03, 2.36 ± 0.03
CC#CC(CC)OCN → CC#CC(=O)CC.CN: 0.28 ± 0.03, 2.97 ± 0.03
CC(C)C(C)(S)CN → CC(=S)C(C)C.CN: 0.88 ± 0.02, 3.26 ± 0.02
CCC(CN)CF → CC/C=C/F.CN: 1.07 ± 0.02, 3.70 ± 0.09